Easiest reactions found, calculated (gas phase, electronic energies; reactants and products apart; machine-learned potential)

Reactant: BC.C=C(C)/C=C/C#N
Product: CBC(C)(C)/C=C/C#N
Barrier: -5 ± 3 kJ/mol
Reaction energy: -118 ± 3 kJ/mol

Reactant: BC.C=C(C)/C=C/C#N
Product: C=C(C)CC(BC)C#N
Barrier: 2 ± 3 kJ/mol
Reaction energy: -124 ± 3 kJ/mol

Reactant: BC.C=C(C)/C=C/C#N
Product: BCC/C(C)=C/CC#N
Barrier: 229 ± 9 kJ/mol
Reaction energy: -62 ± 3 kJ/mol

Reactant: BC.C=C(C)/C=C/C#N
Product: C=C(C)C(BC)C=C=N
Barrier: 234 ± 3 kJ/mol
Reaction energy: -7 ± 3 kJ/mol

Reactant: BC.C=C(C)/C=C/C#N
Product: BCC(C=C=N)C(=C)C
Barrier: 269 ± 9 kJ/mol
Reaction energy: 44 ± 3 kJ/mol

Reactant: BC.CC(=O)/C=C\C#N
Product: CBC(CC#N)C(C)=O
Barrier: 6 ± 3 kJ/mol
Reaction energy: -155 ± 3 kJ/mol

Reactant: BC.CC(=O)/C=C\C#N
Product: CBN=C/C=C\C(C)=O
Barrier: 32 ± 3 kJ/mol
Reaction energy: -172 ± 3 kJ/mol

Reactant: BC.CC(=O)/C=C\C#N
Product: BO/C(C)=C\C(C)C#N
Barrier: 147 ± 3 kJ/mol
Reaction energy: -187 ± 3 kJ/mol

Reactant: BC.CC(=O)/C=C\C#N
Product: BCC(C#N)/C=C(/C)O
Barrier: 186 ± 3 kJ/mol
Reaction energy: -56 ± 3 kJ/mol

Reactant: BC.N#C/C=C/[SiH3]
Product: CB/N=C\C=C\[SiH3]
Barrier: 24 ± 2 kJ/mol
Reaction energy: -174 ± 2 kJ/mol

Reactant: BC.N#C/C=C/[SiH3]
Product: B[C@H]([SiH3])[C@H](C)C#N
Barrier: 81 ± 2 kJ/mol
Reaction energy: -106 ± 2 kJ/mol

Reactant: BC.N#C/C=C/[SiH3]
Product: CB/C(C#N)=C\[SiH3].[H][H]
Barrier: 86 ± 2 kJ/mol
Reaction energy: -9 ± 2 kJ/mol

Reactant: BC.N#C/C=C/[SiH3]
Product: CBC([SiH3])C=C=N
Barrier: 206 ± 2 kJ/mol
Reaction energy: -49 ± 2 kJ/mol

Reactant: BC.N#C/C=C\Br
Product: CBC(C#N)CBr
Barrier: 7 ± 2 kJ/mol
Reaction energy: -158 ± 2 kJ/mol

Reactant: BC.N#C/C=C\Br
Product: CB/N=C\C=C/Br
Barrier: 27 ± 2 kJ/mol
Reaction energy: -175 ± 2 kJ/mol

Reactant: BC.N#C/C=C\Br
Product: B[C@H](C#N)[C@@H](C)Br
Barrier: 82 ± 2 kJ/mol
Reaction energy: -107 ± 2 kJ/mol

Reactant: BC.N#C/C=C\Br
Product: CBN=C=CCBr
Barrier: 137 ± 2 kJ/mol
Reaction energy: -163 ± 2 kJ/mol

Reactant: BC.N#C/C=C/C1CO1
Product: CB[C@H](C#N)C[C@@H]1CO1
Barrier: -2 ± 3 kJ/mol
Reaction energy: -145 ± 3 kJ/mol

Reactant: BC.N#C/C=C/C1CO1
Product: CB/N=C\C=C\C1CO1
Barrier: 26 ± 3 kJ/mol
Reaction energy: -172 ± 3 kJ/mol

Reactant: BC.N#C/C=C/C1CO1
Product: CB[C@H](C=C=N)[C@H]1CO1
Barrier: 235 ± 3 kJ/mol
Reaction energy: -31 ± 3 kJ/mol

Reactant: BC.C=CC#N
Product: CBC(C)C#N
Barrier: -7 ± 2 kJ/mol
Reaction energy: -152 ± 2 kJ/mol

Reactant: BC.C=CC#N
Product: CBCCC#N
Barrier: 1 ± 2 kJ/mol
Reaction energy: -148 ± 2 kJ/mol

Reactant: BC.C=CC#N
Product: C=C/C=N\BC
Barrier: 27 ± 2 kJ/mol
Reaction energy: -172 ± 2 kJ/mol

Reactant: BC.C=CC#N
Product: C=C(BC)C#N.[H][H]
Barrier: 86 ± 2 kJ/mol
Reaction energy: -18 ± 2 kJ/mol

Reactant: BC.C=CC#N
Product: B/C=C\C#N.C
Barrier: 116 ± 2 kJ/mol
Reaction energy: -20 ± 2 kJ/mol